Computed reactions and their energies (electronic energies, gas phase; machine-learned potential, ±0.5 kcal/mol)

From C=CN1CCNC1

| product | reaction energy (kcal/mol) |
|---|---|
| C=NCC/N=C\C | 6.2 |
| C=NCC/N=C/C | 3.4 |
| C=CNCCN=C | 7.4 |
| [CH-]=C[NH+]1CCNC1 | 64.0 |
| C=CN(C)CN=C | 12.0 |